Computed reactions, easiest found (electronic energies, gas phase; reactants and products apart; closed-shell steps only; from a machine-learned potential)

reactant: C/C=C(C#N)/N=C(\C)N
product: C[C@H]1C(C#N)=N[C@]1(C)N
barrier: 170 ± 3 kJ/mol
reaction energy: 69 ± 3 kJ/mol

reactant: C/C=C(C#N)/N=C(\C)N
product: C/C=C(\C#N)NC(C)=N
barrier: 185 ± 3 kJ/mol
reaction energy: 9 ± 3 kJ/mol

reactant: C/C=C(C#N)/N=C(\C)N
product: C=C(N)/N=C(/C#N)CC
barrier: 187 ± 3 kJ/mol
reaction energy: 57 ± 3 kJ/mol

reactant: C/C=C(C#N)/N=C(\C)N
product: C=C([NH3+])[N-]/C(C#N)=C/C
barrier: 316 ± 3 kJ/mol
reaction energy: 201 ± 3 kJ/mol

reactant: C/C=C(/C)CBr.[OH+]=[Si-]Cl
product: CCC(C)(CBr)/[O+]=[Si-]\Cl
barrier: 166 ± 3 kJ/mol
reaction energy: -61 ± 3 kJ/mol

reactant: C/C=C(/C)CBr.[OH+]=[Si-]Cl
product: C[C@@H](/[O+]=[Si-]\Cl)[C@H](C)CBr
barrier: 205 ± 3 kJ/mol
reaction energy: -64 ± 3 kJ/mol

reactant: CC1=C=NOCNC1
product: CC1(C#N)CNCO1
barrier: 50 ± 9 kJ/mol
reaction energy: -311 ± 2 kJ/mol

reactant: CC1=C=NOCNC1
product: C=NCC(C)=C=NO
barrier: 162 ± 2 kJ/mol
reaction energy: -29 ± 2 kJ/mol

reactant: CC1=C=NOCNC1
product: C=NCONC#CC
barrier: 210 ± 2 kJ/mol
reaction energy: 62 ± 2 kJ/mol

reactant: CCN/C=C\OC
product: C=C.COCC=N
barrier: 246 ± 2 kJ/mol
reaction energy: 88 ± 2 kJ/mol

reactant: CCN/C=C\OC
product: C.C=N/C=C\OC
barrier: 358 ± 9 kJ/mol
reaction energy: 70 ± 2 kJ/mol